Isomers by computed energy, kJ/mol (gas phase, electronic energies; best shapes found; from a machine-learned potential)

isomer,energy
COC(C)(O)/C=N/C(C)C,0
COC(C)/C=[N+](\[O-])C(C)C,170 ± 3
CO/C(C)=C/N(O)C(C)C,188 ± 3

isomer,energy
CC(C)=C=C(C=N)CN,0
CC(C)=C1NC=C1CN,24 ± 3
CC(C)C1=NC=C1CN,126 ± 3

isomer,energy
NSC(=O)CCCl,0
NS/C(O)=C/CCl,67 ± 2
NS/C(O)=C\CCl,84 ± 2
O=C(CCCl)[NH2+][S-],94 ± 2
NSC1(Cl)CCO1,121 ± 2
NS[C@]1(O)C[C@@H]1Cl,126 ± 2

isomer,energy
CB(O)O,0
OBCO,218 ± 1
[OH2+][BH-]1CO1,366 ± 1

isomer,energy
CCC[C@H](Cl)[C@@H](C)O,0
CC[C@@H](C)[C@H](Cl)OC,32 ± 2
CC[C@H](Cl)[C@@H](C)OC,43 ± 2

isomer,energy
CCC(CC)=C(C)C#N,0
CC[C@H]1[C@@H](C)[C@]1(C)C#N,40 ± 3
[C-]#[N+]C(C)=C(CC)CC,92 ± 3